Easiest reactions found, calculated (gas phase, no zero-point energy; reactants and products apart)

reaction, reaction energy, barrier (kcal/mol)
N#C[C@@H]1O[C@H]1O.O=C=C=C=CS>>O=C1C#C[C@H](S)C([C@@H]2O[C@H]2O)=N1  -2.5 ± 0.9  23.9 ± 0.8
N#C[C@@H]1O[C@H]1O.O=C=C=C=CS>>N=C(C(=C=C=O)C=S)[C@@H]1O[C@H]1O  -18.8 ± 0.8  24.3 ± 0.8
N#C[C@@H]1O[C@H]1O.O=C=C=C=CS>>O=C1C#C[C@H](S)N=C1[C@@H]1O[C@H]1O  -0.9 ± 0.9  28.6 ± 0.9
N#C[C@@H]1O[C@H]1O.O=C=C=C=CS>>N=C(C(=C=O)C#CS)[C@@H]1O[C@H]1O  -25.8 ± 0.8  31.3 ± 0.9
N#C[C@@H]1O[C@H]1O.O=C=C=C=CS>>N#C[C@@H]1O[C@H]1OC(=C=C=O)CS  -29.8 ± 0.8  42.5 ± 0.9
N#C[C@@H]1O[C@H]1O.O=C=C=C=CS>>N=C(SC=C=C=C=O)[C@@H]1O[C@H]1O  -13.8 ± 0.8  44.2 ± 0.8
C=C(F)[C@@](C)(C(C)=N)[C@@H](O)F>>C=C(F)C(C)(C=O)C(C)=N.F  +14.7 ± 0.8  48.3 ± 0.8
C=C(F)[C@@](C)(C(C)=N)[C@@H](O)F>>C[C@]1(F)CC(=N)[C@@]1(C)[C@@H](O)F  -0.1 ± 0.8  72.0 ± 2.1
C=C(F)[C@@](C)(C(C)=N)[C@@H](O)F>>C=C(F)C(C)C(C)=N.O=CF  +10.0 ± 0.8  90.3 ± 0.8